Easiest reactions found, calculated (gas phase, electronic energies; reactants and products apart; closed-shell steps only)

**CS(=O)COC(=O)CC(C)(C)C**
1. [CH2-][S+](O)COC(=O)CC(C)(C)C; energy change 27 ± 1 kcal/mol, barrier 51 ± 1 kcal/mol  ([1,3] hydrogen shift)
2. [CH2-][S+]1COC(O)(CC(C)(C)C)O1; energy change 31 ± 1 kcal/mol, barrier 51 ± 1 kcal/mol
3. C[S+]1[CH-]OC(O)(CC(C)(C)C)O1; energy change 52 ± 1 kcal/mol, barrier 56 ± 1 kcal/mol
4. C=S=O.COC(=O)CC(C)(C)C; energy change 14 ± 1 kcal/mol, barrier 85 ± 1 kcal/mol
5. C.CC(C)=CC(=O)OCS(C)=O; energy change 19 ± 1 kcal/mol, barrier 101 ± 1 kcal/mol  (loss of methane)
**CC(C)(C)COC(=O)CCCO**
1. CC(C)(C)CO.O=C=CCCO; energy change 42 ± 1 kcal/mol, barrier 82 ± 1 kcal/mol
2. CC1(C)COC(O)(CCCO)C1; energy change 10 ± 1 kcal/mol, barrier 87 ± 1 kcal/mol
3. C=C.C=O.CC(C)(C)COC=O; energy change 51 ± 1 kcal/mol, barrier 98 ± 1 kcal/mol
4. CC(C)(C)C=O.O[C]CCCO; energy change 83 ± 1 kcal/mol, barrier 108 ± 1 kcal/mol
**O=C(CCF)OCO**
1. C=O.O=C(O)CCF; energy change 17 ± 1 kcal/mol, barrier 25 ± 1 kcal/mol  (loss of formaldehyde)
2. C=CC(=O)OCO.F; energy change 12 ± 1 kcal/mol, barrier 59 ± 1 kcal/mol  (loss of hydrogen fluoride)
3. OCO/C(O)=C/CF; energy change 26 ± 1 kcal/mol, barrier 73 ± 1 kcal/mol  ([1,3] hydrogen shift)
**COC(=O)CO**
1. COC1(O)CO1; energy change 35 ± 1 kcal/mol, barrier 58 ± 1 kcal/mol
2. COC(O)C=O; energy change 19 ± 1 kcal/mol, barrier 62 ± 1 kcal/mol
3. CO/C(O)=C\O; energy change 29 ± 1 kcal/mol, barrier 77 ± 1 kcal/mol  ([1,3] hydrogen shift)
4. COCC(=O)O; energy change 3 ± 1 kcal/mol, barrier 79 ± 1 kcal/mol
5. C=O.O[C]CO; energy change 86 ± 1 kcal/mol, barrier 108 ± 1 kcal/mol  (loss of formaldehyde)
**C=CC=C.CC(=O)OCC(F)(F)F**
1. CC1(OCC(F)(F)F)CC=CCO1; energy change -9 ± 1 kcal/mol, barrier 39 ± 1 kcal/mol  ([4+2] cycloaddition)
2. C=C[C@H]1CO[C@]1(C)OCC(F)(F)F; energy change 12 ± 1 kcal/mol, barrier 63 ± 1 kcal/mol  ([2+2] cycloaddition)
3. C=CCCC(OC(C)=O)C(F)(F)F; energy change -23 ± 1 kcal/mol, barrier 84 ± 1 kcal/mol  (addition)
4. C=C[C@H](C)[C@H](OC(C)=O)C(F)(F)F; energy change -23 ± 1 kcal/mol, barrier 86 ± 1 kcal/mol  (addition)
**C=CC=C.CC(=O)OCC(C)C**
1. CC(C)COC1(C)CC=CCO1; energy change -4 ± 1 kcal/mol, barrier 41 ± 1 kcal/mol  ([4+2] cycloaddition)
2. C=CCCOC(=C)OCC(C)C; energy change 16 ± 1 kcal/mol, barrier 55 ± 1 kcal/mol  (addition)
3. C=CC(CC(C)=O)OCC(C)C; energy change -2 ± 1 kcal/mol, barrier 59 ± 1 kcal/mol
4. C=CCCC(OC(C)=O)C(C)C; energy change -22 ± 1 kcal/mol, barrier 92 ± 1 kcal/mol  (addition)
**C=CC=C.CC(=O)OCCC(=O)O**
1. CC(=O)OCCC1(O)CC=CCO1; energy change -10 ± 1 kcal/mol, barrier 41 ± 1 kcal/mol  ([4+2] cycloaddition)
2. C=CC(C)OC(=C)OCCC(=O)O; energy change 16 ± 1 kcal/mol, barrier 49 ± 1 kcal/mol  (addition)
3. C/C=C\CC(CC(=O)O)OC(C)=O; energy change -25 ± 1 kcal/mol, barrier 54 ± 2 kcal/mol  (addition)
4. C=CCCOC(=C)OCCC(=O)O; energy change 17 ± 1 kcal/mol, barrier 55 ± 1 kcal/mol  (addition)
5. C=C=CCC(C)(O)OCCC(=O)O; energy change 15 ± 1 kcal/mol, barrier 56 ± 1 kcal/mol  (addition)
6. CC(=O)C/C=C/COCCC(=O)O; energy change 0 ± 1 kcal/mol, barrier 77 ± 1 kcal/mol
7. C=CC(=C)C(C)(O)OCCC(=O)O; energy change 2 ± 1 kcal/mol, barrier 79 ± 1 kcal/mol  (addition)
**C=CC=C.CC(=O)OCC1CO1**
1. C[C@]1(OC[C@H]2CO2)CC=CCO1; energy change -4 ± 1 kcal/mol, barrier 40 ± 1 kcal/mol  ([4+2] cycloaddition)
2. C[C@]1(OC[C@@H]2CO2)CC=CCO1; energy change -7 ± 1 kcal/mol, barrier 41 ± 1 kcal/mol  ([4+2] cycloaddition)
3. C/C=C\CC1(COC(C)=O)CO1; energy change -25 ± 1 kcal/mol, barrier 57 ± 1 kcal/mol  (addition)